Easiest reactions found, calculated (gas phase, no zero-point energy; products apart, ions in contact; from a machine-learned potential)

CCC(C)(O)C(=S)C#N
→ C/C(O)=C(/S)C#N.C=C: barrier 159 ± 3 kJ/mol, energy change 96 ± 3 kJ/mol
→ CCC(C)=O.N=C=C=S: barrier 248 ± 3 kJ/mol, energy change 210 ± 9 kJ/mol
→ CCC(=O)CC(S)C#N: barrier 284 ± 3 kJ/mol, energy change -37 ± 3 kJ/mol
→ C/C=C(/C)O.N=C=C=S: barrier 303 ± 3 kJ/mol, energy change 254 ± 9 kJ/mol
→ C=C(O)CC.N=C=C=S: barrier 303 ± 3 kJ/mol, energy change 259 ± 9 kJ/mol
→ CCC(C)=O.N#CC=S: barrier 317 ± 3 kJ/mol, energy change 72 ± 3 kJ/mol
→ CC1(O)CCC(=N)C1=S: barrier 330 ± 9 kJ/mol, energy change -23 ± 3 kJ/mol
→ CCC1(C)OC(=N)C1=S: barrier 333 ± 3 kJ/mol, energy change 44 ± 3 kJ/mol
→ C.CCC(=O)C(=S)C#N: barrier 400 ± 3 kJ/mol, energy change 62 ± 3 kJ/mol
→ CC.CC(=O)C(=S)C#N: barrier 403 ± 3 kJ/mol, energy change 73 ± 3 kJ/mol
CCOC1CCP1
→ C1=PCC1.CCO: barrier 227 ± 2 kJ/mol, energy change 69 ± 2 kJ/mol
→ C=C.CCOC=P: barrier 266 ± 9 kJ/mol, energy change 104 ± 2 kJ/mol
→ CCOCCC=P: barrier 288 ± 2 kJ/mol, energy change 25 ± 2 kJ/mol
→ C1=CPC1.CCO: barrier 306 ± 2 kJ/mol, energy change 77 ± 2 kJ/mol
CN1CN[C@@](C)(Br)[Si@@H]1O
→ CC1=[NH+]CN(C)[SiH]1O.[Br-]: barrier 60 ± 3 kJ/mol, energy change 18 ± 3 kJ/mol
→ C=NCNC(C)(Br)[SiH2]O: barrier 302 ± 3 kJ/mol, energy change 144 ± 3 kJ/mol
→ CC(Br)NCN(C)[SiH]=O: barrier 305 ± 3 kJ/mol, energy change 109 ± 3 kJ/mol
CC1=C(C(=O)Cl)S1
→ C/C(Cl)=C1\SC1=O: barrier 112 ± 2 kJ/mol, energy change -52 ± 2 kJ/mol
→ CC(=C=S)C(=O)Cl: barrier 155 ± 2 kJ/mol, energy change -123 ± 2 kJ/mol
→ C=C1SC1=C=O.Cl: barrier 179 ± 2 kJ/mol, energy change 95 ± 2 kJ/mol
→ C=C=C(S)C(=O)Cl: barrier 207 ± 3 kJ/mol, energy change -50 ± 2 kJ/mol